Easiest calculated reactions found for C/N=C/[SiH3], by partner (gas phase, electronic energies; reactants and products apart; closed-shell steps only; ±0.5 kcal/mol)

- dimethylamine → C/N=C/[SiH2]N(C)C.[H][H] (barrier 35.2 kcal/mol, reaction energy -8.3 kcal/mol)
- aniline → CN1[C@@H]([SiH3])[C@H]2C=C[C@]1(N)C=C2 (barrier 34.9 kcal/mol, reaction energy 15.2 kcal/mol)
- hydroxylamine → C=NC.NO[SiH3] (barrier 45.1 kcal/mol, reaction energy -21.9 kcal/mol)
- methylamine → C=NC.CN[SiH3] (barrier 39.7 kcal/mol, reaction energy -13.2 kcal/mol)
- phosphaethene → C=NC([SiH3])PC (barrier 16.7 kcal/mol, reaction energy -30.8 kcal/mol)
- N,N-dimethylvinylamine → C=NC([SiH3])CCN(C)C (barrier 31.9 kcal/mol, reaction energy -19.1 kcal/mol)